Isomers, calculated energies in kcal/mol (electronic energies, gas phase; best shapes found; from a machine-learned potential, ±0.7 kcal/mol)

isomer,energy
CSN1CCC(C)C1=N,0
C=CC(C)/C(N)=N/SC,12
C=C/C(C)=C(\N)NSC,22
C=C/C(C)=C(\[NH3+])[N-]SC,59

isomer,energy
C=C[C@@]1(C)OCO[C@]1(C)CC,0
CC[C@@]1(C)OCO[C@@]12C[C@@H]2C,6
CC[C@@H](C)OCOC1=C[C@@H]1C,52

isomer,energy
CCC#C/C(C)=C(/Br)CS,0
CCC1=C=C(C)C(Br)CS1,2
CCC#C[C@@H](C)[C@@H](Br)C=S,4
CCC1=C2[C@@H](C)[C@]2(Br)CS1,10

isomer,energy
C=C(C=O)C(N)(O)CCBr,0
NC(O)(/C=C/C=O)CCBr,1
N[C@@](O)(CCBr)C1=C[C@H]1O,40